Calculated start, saddle point and product (electronic energies, gas phase; from a machine-learned potential, ±2 kJ/mol)

C=C(C)C(=C=S)C(C)(S)Cl → C=C(C)C(=C=S)C(C)=S.Cl (loss of hydrogen chloride)

Reactant (Å):
C 0.99 2.20 0.82
C 1.05 0.96 0.30
C 2.21 0.50 -0.54
C -0.04 -0.00 0.60
C -0.41 -0.14 1.85
S -0.83 -0.30 3.34
C -0.76 -0.79 -0.48
C -2.03 -1.46 0.02
S -1.10 0.38 -1.83
Cl 0.33 -2.13 -1.07
H 1.80 2.90 0.66
H 0.15 2.52 1.41
H 1.88 0.22 -1.54
H 2.94 1.30 -0.63
H 2.68 -0.37 -0.10
H -2.49 -2.00 -0.80
H -2.72 -0.70 0.38
H -1.80 -2.16 0.82
H -1.68 -0.53 -2.62

Transition state (Å), 121 kJ/mol above it:
C 0.97 2.34 0.81
C 0.99 1.09 0.34
C 2.14 0.47 -0.40
C -0.16 0.17 0.63
C -0.30 -0.24 1.90
S -0.43 -0.70 3.35
C -1.02 -0.36 -0.36
C -2.10 -1.31 -0.00
S -0.98 0.37 -1.91
Cl 0.05 -2.54 -1.79
H 1.80 3.01 0.62
H 0.12 2.72 1.36
H 1.79 -0.02 -1.32
H 2.88 1.22 -0.65
H 2.60 -0.31 0.20
H -2.46 -1.83 -0.89
H -2.92 -0.73 0.42
H -1.76 -2.04 0.72
H -1.02 -0.92 -2.45

Product (Å), at 0 kJ/mol:
C 0.43 2.64 0.66
C 0.86 1.39 0.44
C 2.25 1.06 -0.03
C -0.04 0.24 0.72
C -0.33 0.01 2.01
S -0.65 -0.23 3.50
C -0.61 -0.61 -0.31
C -1.44 -1.78 0.15
S -0.37 -0.27 -1.89
Cl -1.93 -3.07 -3.52
H 1.07 3.49 0.46
H -0.57 2.83 1.01
H 2.22 0.45 -0.93
H 2.80 1.97 -0.26
H 2.79 0.51 0.74
H -1.87 -2.31 -0.70
H -2.24 -1.43 0.80
H -0.82 -2.46 0.73
H -1.38 -2.03 -2.99

Bond lengths, start to saddle to product (Å; atoms in order): C7-Cl10 1.83, 2.81, 4.26; S9-H19 1.34, 1.40, 2.30; Cl10-H19 2.99, 2.05, 1.30


C[C@@H]1C[C@]1(O)C=S → C=CC/C(O)=C/S

Reactant (Å):
C -0.06 0.53 -1.76
C -0.75 -0.05 -0.55
C -0.97 0.76 0.68
C -0.01 -0.43 0.72
O -0.49 -1.56 1.36
C 1.41 -0.14 0.85
S 2.44 -1.07 1.69
H -0.80 0.97 -2.43
H 0.63 1.32 -1.49
H 0.48 -0.23 -2.31
H -1.52 -0.78 -0.76
H -1.88 0.61 1.25
H -0.54 1.75 0.72
H 0.27 -1.93 1.84
H 1.75 0.75 0.34

Transition state (Å), 163 kJ/mol above it:
C 0.24 0.18 -1.58
C -0.90 0.15 -0.78
C -1.13 0.86 0.54
C -0.17 -0.07 1.21
O -0.65 -1.31 1.47
C 1.17 0.20 1.08
S 2.15 -1.00 0.38
H 0.14 -0.27 -2.56
H 0.86 1.08 -1.54
H 1.15 -0.64 -0.99
H -1.57 -0.69 -0.94
H -2.16 0.80 0.88
H -0.75 1.88 0.55
H 0.12 -1.91 1.44
H 1.45 1.24 0.96

Product (Å), at -31 kJ/mol:
C -1.19 1.26 -2.00
C -1.33 0.44 -0.95
C -0.72 0.71 0.40
C 0.21 -0.38 0.82
O -0.42 -1.57 0.96
C 1.52 -0.20 1.04
S 2.52 -1.54 1.63
H -1.64 1.03 -2.95
H -0.61 2.17 -1.92
H 3.02 -1.94 0.45
H -1.90 -0.47 -1.05
H -1.52 0.78 1.15
H -0.18 1.66 0.39
H 0.25 -2.21 1.24
H 1.96 0.77 0.92

Bond lengths, start to saddle to product (Å; atoms in order): C1-H10 1.09, 1.36, 5.82; C2-C4 1.52, 2.12, 2.49; S7-H10 4.53, 1.73, 1.34